Easiest reactions found, calculated (gas phase, electronic energies; relative to separate molecules; products apart, ions in contact; from a machine-learned potential)

{"reactant": "[C-]#[N+]CB(O)O", "reactions_ev": [{"product": "N#CCB(O)O", "barrier": 1.67, "reaction_energy": -1.08, "error": 0.02, "type": "[1,2] shift of a group"}, {"product": "OB(O)C1=NC1", "barrier": 1.91, "reaction_energy": 0.87, "error": 0.02}, {"product": "OB1CN=CO1", "barrier": 2.25, "reaction_energy": -0.36, "error": 0.02}, {"product": "OB(O)C1C=N1", "barrier": 2.78, "reaction_energy": 1.03, "error": 0.02}, {"product": "OB1CO1.[C-]#[NH+]", "barrier": 3.84, "reaction_energy": 2.54, "error": 0.02}]}

* * *

{"reactant": "C/C(F)=C/SS.C/C(O)=C(/P)Br", "reactions_ev": [{"product": "C/C(O)=C(/[PH-])Br.CC(F)/C=[S+]/S", "barrier": 1.68, "reaction_energy": 1.61, "error": 0.09, "type": "hydrogen transfer between molecules"}, {"product": "C=C(F)[C@@H](SS)[C@](C)(O)[C@@H](P)Br", "barrier": 1.77, "reaction_energy": -0.55, "error": 0.04, "type": "addition"}, {"product": "C=C(F)[C@@H](SS)[C@](P)(Br)[C@@H](C)O", "barrier": 2.13, "reaction_energy": -0.48, "error": 0.04, "type": "addition"}]}